Computed reactions and their energies (gas phase, electronic energies; relative to separate molecules; closed-shell steps only; ±0.8 kcal/mol)

{"reactant": "C#CC1(C)CN1.C1[B-]23C[N+]12C3", "reactions_kcal_mol": [{"product": "C=C(C1[B-]23C[N+]12C3)C1(C)CN1", "reaction_energy": -38.0, "type": "addition"}]}